[R]CF with methylborane: calculated barriers against R (gas phase, electronic energies; reactants and products apart; lowest routes found; ±0.02 eV)

R = isopropyl: BC.CC(C)CF → CBC(F)C(C)C.[H][H]

barrier, reaction energy (eV)
R = H, 1.06, +0.09
R = tert-butyl, 1.06, +0.19
R = ethyl, 1.13, +0.15
R = trimethylsilyl, 0.93, -0.13
R = isopropyl, 1.05, +0.15
R = cyanomethyl, 1.11, +0.14
R = difluoromethyl, 1.11, +0.10
R = methyl, 1.04, +0.16